[3+2] cycloaddition: 15 computed examples (gas phase, electronic energies; relative to separate molecules; machine-learned potential)

(barrier, reaction energy; kcal/mol)
- C=CC=O.C=[N+](C)[O-] → CN1CCC(C=O)O1: 7.4 ± 0.6, -30.1 ± 0.6
- C=CC=O.C=[N+]=[N-] → O=CC1CCN=N1: 10.2 ± 0.5, -34.1 ± 0.5
- C#[N+][O-].CC(C)(C)/C=C/C=O → CC(C)(C)[C@@H]1C=NO[C@H]1C=O: 12.6 ± 0.8, -40.9 ± 0.8
- CC#CCN.O=[O+][O-] → CC1=C(CN)OOO1: 6.0 ± 0.6, -65.5 ± 0.6
- C#CC/C=C\C=O.O=[O+][O-] → C#CC[C@@H]1OOO[C@@H]1C=O: 3.3 ± 0.5, -53.5 ± 0.5
- C=CCN.C=[O+][O-] → NCC1COOC1: 0.4 ± 0.5, -65.7 ± 0.5
- C=[N+](C)[O-].NC(=O)/C=C\C=O → CN1C[C@@H](C=O)[C@@H](C(N)=O)O1: 5.1 ± 0.8, -31.9 ± 0.8
- C=[N+](C)[O-].NCc1ccc(Cl)cc1 → CN1C[C@@H]2C(Cl)=CC=C(CN)[C@@H]2O1: 23.7 ± 1.0, -1.8 ± 1.0
- O=C/C=C/c1cccs1.O=[O+][O-] → O=C[C@@H]1OOO[C@H]1c1cccs1: 3.9 ± 0.8, -46.3 ± 0.8
- C=[N+](C)[O-].O=C/C=C\S → CN1C[C@@H](C=O)[C@@H](S)O1: 15.1 ± 0.6, -25.4 ± 0.6
- C#C/C=C/C=O.C#[N+][O-] → O=C/C=C/c1cnoc1: 16.4 ± 0.6, -78.7 ± 0.7
- C#CC/C=C\C=O.C=[O+][O-] → O=C/C=C\CC1=CCOO1: -0.5 ± 0.4, -80.3 ± 0.4
- C=[N+]=[N-].CC(C)(C)/C=C/C=O → CC(C)(C)[C@@H]1N=NC[C@H]1C=O: 14.9 ± 0.8, -34.1 ± 0.8
- C=[O+][O-].O=C/C=C/C=O → O=C[C@@H]1COO[C@H]1C=O: -3.6 ± 0.4, -60.1 ± 0.4
- O=C/C=C\S.O=[O+][O-] → O=C[C@@H]1OOO[C@@H]1S: 9.2 ± 0.6, -45.4 ± 0.6